Isomers by computed energy, kJ/mol (gas phase, no zero-point energy; best shapes found)

| isomer | energy |
|---|---|
| CC=C=C(Br)CC=N | 0 |
| C/C=N/C(C)C#CBr | 42 ± 2 |
| C=CNC(C)C#CBr | 64 ± 2 |
| C=CN1/C(=C/Br)C1C | 66 ± 2 |

---

| isomer | energy |
|---|---|
| CNC1=NCCOC1 | 0 |
| C/N=C1\COCCN1 | 17 ± 2 |
| C=CN/C(CO)=N/C | 40 ± 2 |
| C=NC(=C)NCCO | 71 ± 2 |
| C/N=C1\CO[CH-]C[NH2+]1 | 345 ± 2 |

---

| isomer | energy |
|---|---|
| O=C(O)Cc1cccnc1C(F)F | 0 |
| OC(O)=Cc1cccnc1C(F)F | 89 ± 4 |
| O=C(O)/C=C1\C=CC=NC1C(F)F | 112 ± 4 |
| O=C1C[C@H]2C=CC=N[C@]2(C(F)F)O1 | 140 ± 4 |
| [O-]/C(O)=C\C1C=CC=[N+]=C1C(F)F | 323 ± 10 |

---

| isomer | energy |
|---|---|
| CC/C(C)=C/NC=O | 0 |
| C/C=C(\C)CNC=O | 9 ± 2 |
| CC1(CNC=O)CC1 | 37 ± 2 |
| CCC1(C)CN1C=O | 80 ± 2 |
| CC1(C/N=C/O)CC1 | 88 ± 2 |
| OC1CC2(CC2)CN1 | 90 ± 2 |